[1,3] hydrogen shift: 6 computed examples (gas phase, electronic energies; closed-shell steps only; machine-learned potential, ±0.6 kcal/mol)

barrier, reaction energy in kcal/mol
C=C1OC(=O)N=C1O | C=C1OC(=O)NC1=O | 43.9 | -13.3
Cc1c(S)[nH][nH]c1=S | CC1=C([S-])N[NH2+]C1=S | 44.6 | 20.4
C=C(N)NS[C@H]1O[C@]1(C)Cl | C=C([NH3+])[N-]S[C@H]1O[C@]1(C)Cl | 46.8 | 34.7
O=C1CC(C2CC2)C(=O)N1 | O=C1CC(C2CC2)C(O)=N1 | 54.1 | 16.2
CC(O)/C(Br)=C(\N)F | C[C@H](O)[C@H](Br)C(=N)F | 62.0 | -8.9
C#CC(CC)N=C=O | C#C/C(CC)=N\C=O | 80.7 | 12.9